Loss of hydrogen cyanide: 7 computed examples (electronic energies, gas phase; products apart; closed-shell steps only; machine-learned potential, ±0.03 eV)

(barrier, reaction energy; eV)
C=NC(O)=C=C(O)Cl | C#N.OC#CC(O)Cl | 2.20 | 0.68
N=COC1CCCOC1 | C#N.OC1CCCOC1 | 2.89 | 0.59
CCOC(=O)C(C=N)CC | C#N.CCCC(=O)OCC | 4.16 | 0.35
C=NC(=N)C(=S)SN | C#N.N=CC(=S)SN | 4.05 | 0.38
C=NOC1=N[C@H]2O[C@@H]12 | C#N.O=C1N[C@H]2O[C@@H]12 | 0.88 | -2.35
C=NC(=S)C(=S)C(C)C | C#N.CC(C)C(S)=C=S | 2.01 | 0.70
C[C@H]([C@H](C=N)NO)N(C)N | C#N.CC(CNO)N(C)N | 4.49 | 0.52